Loss of hydrogen fluoride, calculated (electronic energies, gas phase; products apart; closed-shell steps only; ±3 kJ/mol)

(barrier, reaction energy; kJ/mol)
BNCCF | BNC=C.F | 276 | +38
C[C@]1(O)C=CC[C@@H]1CF | C=C1CC=CC1(C)O.F | 269 | +46
COC(F)(CO)OCCO | CO/C(=C\O)OCCO.F | 204 | +101
CO[C@](O)(CCO)[C@@H](F)S | COC(O)(C=S)CCO.F | 193 | +36
N[C@H]1[C@H](Cl)[C@]1(F)CBr | F.NC1C(Cl)=C1CBr | 330 | +132
FC1BC=C(CBr)CN1 | BrCC1=CBC=NC1.F | 159 | +34